Calculated reaction energies (gas phase, electronic energies; relative to the pair in contact; products in contact; machine-learned potential)

reaction, reaction energy (kJ/mol)
O=[N+]([O-])/C=C/CCl.[OH-]>>O.[O-][N+]([O-])=C=CCCl,-42 ± 2
O=[N+]([O-])/C=C/CCl.[OH-]>>O=[N+]([O-])/C=C/CO.[Cl-],-158 ± 2
O=[N+]([O-])/C=C/CF.[OH-]>>O.[O-][N+]([O-])=C/C=C/F,-103 ± 2
CC/C=C/[N+](=O)[O-].C[S-]>>C/C=C/C=[N+]([O-])[O-].CS,-17 ± 3
CC/C=C/[N+](=O)[O-].C[S-]>>CC/C=C/N=O.CS[O-],24 ± 3
CC/C=C/[N+](=O)[O-].C[S-]>>CC/C=C\SC.O=N[O-],-73 ± 3
C[S-].NC(=O)/C=C/[N+](=O)[O-]>>CS(=O)O/N=C\C=C(/N)[O-],-170 ± 9
C[S-].N#CC/C=C\[N+](=O)[O-]>>CS.N#C/C=C\C=[N+]([O-])[O-],-54 ± 3
C[S-].N#CC/C=C\[N+](=O)[O-]>>CS/C=C\CC#N.O=N[O-],-92 ± 3
C[S-].N#CC/C=C\[N+](=O)[O-]>>CS[O-].N#CC/C=C\N=O,29 ± 3
C#CC/C=C\[N+](=O)[O-].C[O-]>>C#CC/C=C\OC.O=N[O-],-147 ± 3
C[O-].N#CC/C=C/[N+](=O)[O-]>>CO.N#C/C=C/C=[N+]([O-])[O-],-131 ± 3
C[O-].N#CC/C=C/[N+](=O)[O-]>>CO/C=C\CC#N.O=N[O-],-110 ± 3
CO/C=C\[N+](=O)[O-].C[O-]>>CO/C=C\OC.O=N[O-],-154 ± 3